Calculated relative energies of isomers, kcal/mol (gas phase, electronic energies; best shapes found; ±0.6 kcal/mol)

CC(=O)OC(=O)/N=C(\C)C#N < CC(=O)OC1=NC(C#N)CO1 < CC(=O)O/C=N/C(C#N)C=O
0.0, 5.0, 17.3

C[C@@H]1C[C@H](F)CO1 < C=C(F)CC(C)O < C/C=C/C(F)CO < C=CCC(F)CO
0.0, 7.0, 9.6, 11.3

CC1=CC/C1=C(\Cl)C=O < C=C1CC/C1=C(\Cl)C=O < C=C(C)C(=C)C(Cl)=C=O < CC1=C(C(Cl)=C=O)CC1 < CC12CCC1=C(Cl)C2=O
0.0, 0.2, 1.4, 7.7, 21.5

N=C1NCC(=O)O1 < N#CNCC(=O)O < N=C=NCC(=O)O < N#CNC=C(O)O < N#CN1CC1(O)O < [NH+]#CN/C=C(\[O-])O < C=C(O)ON=C=N
0.0, 8.4, 12.0, 33.2, 46.5, 54.5, 83.7

C[C@@H]1CNO[C@@H](S)C1 < CC(C)CNOC=S < CC(CC=S)CNO
0.0, 8.4, 13.9

CC(=O)/C=C/B(O)O < O=C1CC(B(O)O)C1 < C=C(O)/C=C/B(O)O < CC1(OB(O)O)C=C1 < CC(O)=C=CB(O)O < O=C1CC1CB(O)O < CC1=CC(B(O)O)O1 < CC(=O)CC1OB1O < CC1(O)C=C1B(O)O < C/C(O)=C/C1OB1O
0.0, 5.3, 9.2, 18.2, 20.3, 25.7, 26.5, 32.7, 38.0, 39.2